Calculated reaction energies (gas phase, electronic energies; relative to the pair in contact; products in contact; closed-shell steps only; from a machine-learned potential, ±0.8 kcal/mol)

Reactant: C=[N+]([O-])[O-].COCOCN(C)C
Product: CN(C)CC[N+](=O)[O-].COC[O-]
Reaction energy: -3.6 kcal/mol

Reactant: C=[N+]([O-])[O-].COCOCN(C)C
Product: CC[N+](=O)[O-].CN(C)COC[O-]
Reaction energy: -9.0 kcal/mol

---

Reactant: CC(=[NH2+])C(C)(C)O.O
Product: CC(=[NH2+])O.CC(C)O
Reaction energy: -10.1 kcal/mol